Lowest calculated barriers found (gas phase, electronic energies; reactants and products apart; closed-shell steps only; machine-learned potential)

product, barrier, reaction energy (kcal/mol)

From CC1=NOC(=O)C(C)C1
C=C1CC(C)C(=O)ON1	68.6 ± 0.6	12.4 ± 0.6
C/N=C1\CC(C)C(=O)O1	71.3 ± 0.6	-27.5 ± 0.6
CC1=NOC(O)=C(C)C1	73.2 ± 0.7	17.1 ± 0.6
CC(=C=O)C/C(C)=N\O	74.8 ± 0.6	27.6 ± 0.6
C/C(=C/C(C)C=O)N=O	86.0 ± 0.6	41.2 ± 0.6

---

From CC(=C(O)O)C(C)O
C/C=C(\C)C(=O)O.O	20.7 ± 0.3	-11.7 ± 0.3
CC(=C=O)C(C)O.O	51.6 ± 0.3	15.3 ± 0.3
C.C/C(=C\O)C(=O)O	56.1 ± 0.3	-7.6 ± 0.3
C=C(C(=O)O)C(C)O.[H][H]	58.1 ± 0.3	12.7 ± 0.3
C.C/C(=C/O)C(=O)O	63.3 ± 0.3	-13.5 ± 0.3

---

From CP1COC1O.F/C(Cl)=C1/CN1
CP1CO[C@H]1O[C@](F)(Cl)[C@H]1CN1	49.6 ± 0.9	-38.1 ± 0.8

---

From NCCC(O)F.O=C1CCN1F
CCN(F)C(=O)OC(F)CCN	67.3 ± 0.8	-27.2 ± 0.8

---

From C=C(C)P1CC(O)CCS1
C=C(O)CCSP=C(C)C	57.7 ± 0.7	16.7 ± 0.7
CC(C)=PCC(O)CC=S	61.0 ± 2.1	34.3 ± 0.7
C=C(C)P1CC=CCS1.O	70.9 ± 0.7	14.9 ± 0.7
C=C(C)PCC(O)CC=S	72.1 ± 2.1	35.4 ± 0.7
C=C(C)P(CC=O)SCC	91.7 ± 0.7	11.3 ± 0.7

---

From C=C(O)CC(=S)C(O)(O)CO
C=C(O)CC1(S)OCC1(O)O	42.3 ± 0.8	11.4 ± 0.8
C=C(O)CC(=S)C(=O)CO.O	46.1 ± 0.8	12.6 ± 0.8
C=C1CC(S)(C(O)(O)CO)O1	52.5 ± 0.8	9.7 ± 0.8
C=C(O)CC(=S)C(=O)O.CO	86.0 ± 0.8	9.2 ± 0.8

---

From N=C=CCOS
N=C1CCOS1	40.5 ± 0.4	-30.9 ± 0.4
C=CC(=N)OS	42.1 ± 0.4	-19.4 ± 0.4
C=CC#N.OS	47.6 ± 0.4	-10.1 ± 0.4
N#CCCOS	65.0 ± 0.4	-25.6 ± 0.4

---

From C=NC(=C=O)OCOC
COCOC1=NCC1=O	22.0 ± 0.7	-18.7 ± 0.6
C#[N+]/C(=C/[O-])OCOC	46.5 ± 0.6	16.3 ± 0.7
CN=C=C=O.COC=O	54.9 ± 0.7	5.1 ± 0.6
C=NC#CO.COC=O	59.3 ± 0.7	15.0 ± 0.6
C/N=C1\OC(OC)C1=O	60.0 ± 2.1	-21.7 ± 0.7

---

From NC/C(Br)=C1/CCN=CO1
C=C(Br)C(=O)CC/N=C\N	56.8 ± 0.8	-1.8 ± 0.7
NCC1(Br)C=NCCC1=O	60.6 ± 0.7	-12.1 ± 0.7
[C-]#[N+]CC/C(O)=C(\Br)CN	63.1 ± 0.7	13.1 ± 0.7
C=NCCC(=O)/C(Br)=C/N	64.8 ± 0.7	1.2 ± 0.7
C=C=C(Br)CN.C=NC=O	67.2 ± 0.7	47.3 ± 0.7
C=NCCC(=O)/C(Br)=C\N	68.7 ± 0.8	-0.9 ± 0.7
C=N[C@H]1OC(=C)[C@]1(Br)CN	70.0 ± 0.8	24.7 ± 0.7
Br.NC=C=C1CCN=CO1	74.9 ± 0.7	30.6 ± 0.7
Br/C=C1\CCN=CO1.C=N	81.4 ± 0.7	25.2 ± 0.7

---

From CCC(C)(Br)SPN
CC(C)(CBr)SPN	59.1 ± 0.6	-0.2 ± 0.6
CCC(C)(S)Br.N=P	60.2 ± 0.6	47.7 ± 0.6
C=C(Br)CC.NPS	71.5 ± 2.1	24.5 ± 0.6
C/C=C(\C)Br.NPS	71.9 ± 2.1	23.2 ± 0.6

---

From O=C1C=C(Cl)OCC1
C=C.O=C=CC(=O)Cl	49.0 ± 0.6	23.8 ± 0.6
O=C(Cl)C1CCC1=O	64.3 ± 2.1	1.7 ± 0.6
OC1=CCOC(Cl)=C1	66.3 ± 0.6	14.6 ± 0.6
OC1=C=C(Cl)OCC1	69.8 ± 0.6	47.9 ± 0.6
C=CC(=O)CC(=O)Cl	73.8 ± 0.6	0.5 ± 0.6
O=C1C[C@H]2O[C@@H](Cl)[C@@H]12	88.9 ± 2.1	31.4 ± 0.6

---

From CCOPO
CCO.O=P	41.3 ± 0.4	40.2 ± 0.4
CCOP=O.[H][H]	60.3 ± 0.3	7.3 ± 0.3
C=C.OPO	67.4 ± 0.4	16.6 ± 0.3